Calculated start, saddle point and product (gas phase, no zero-point energy; from a machine-learned potential, ±0.6 kcal/mol)

C=C(O)B(C)CCC → CCCB(C)C(C)=O ([1,3] hydrogen shift)

Reactant (Å):
C -1.958 1.688 -0.704
C -0.663 1.436 -0.457
O 0.129 2.344 0.209
B 0.046 0.089 -0.833
C -0.614 -0.926 -1.824
C 1.442 -0.227 -0.185
C 1.346 -0.418 1.340
C 0.430 -1.572 1.723
H -2.443 2.601 -0.376
H -2.562 0.969 -1.234
H -0.394 3.124 0.411
H -0.598 -1.934 -1.401
H 0.028 -0.980 -2.711
H -1.623 -0.700 -2.160
H 1.891 -1.120 -0.626
H 2.118 0.611 -0.384
H 0.987 0.507 1.794
H 2.344 -0.598 1.744
H 0.401 -1.719 2.802
H 0.767 -2.504 1.267
H -0.594 -1.394 1.387

Transition state (Å), 58 kcal/mol above it:
C -1.841 1.618 -0.113
C -0.488 1.426 -0.530
O 0.110 2.566 -0.472
B 0.240 0.113 -0.960
C -0.260 -0.661 -2.222
C 1.456 -0.360 -0.089
C 1.165 -0.446 1.415
C 0.148 -1.534 1.731
H -1.896 1.796 0.960
H -2.648 1.003 -0.496
H -1.111 2.911 -0.280
H -0.446 -1.706 -1.959
H 0.552 -0.687 -2.955
H -1.144 -0.253 -2.706
H 1.849 -1.315 -0.444
H 2.243 0.387 -0.254
H 0.800 0.518 1.774
H 2.092 -0.647 1.956
H -0.034 -1.616 2.802
H 0.499 -2.504 1.376
H -0.810 -1.331 1.248

Product (Å), at -5 kcal/mol:
C -1.902 1.376 0.092
C -0.559 1.385 -0.584
O 0.001 2.438 -0.877
B 0.291 0.119 -1.019
C 0.048 -0.483 -2.440
C 1.438 -0.370 -0.074
C 1.181 -0.300 1.430
C 0.154 -1.333 1.875
H -1.814 0.906 1.073
H -2.605 0.776 -0.489
H -2.275 2.392 0.199
H -0.743 -1.236 -2.325
H 0.916 -1.004 -2.845
H -0.318 0.240 -3.167
H 1.789 -1.368 -0.356
H 2.262 0.310 -0.341
H 0.841 0.703 1.698
H 2.110 -0.461 1.980
H -0.056 -1.261 2.942
H 0.512 -2.342 1.670
H -0.790 -1.210 1.341

Bond lengths, start to saddle to product (Å; atoms in order): O3–H11 0.96, 1.28, 2.52; C1–H11 2.40, 1.49, 1.09


C[C@H](N)C[C@H](P)OCN → CC(N)CC=P.NCO

Reactant (Å):
C -1.099 2.029 -0.004
C 0.310 1.667 -0.459
N 0.962 2.734 -1.223
C 0.372 0.411 -1.320
C -0.092 -0.894 -0.677
P -1.961 -1.131 -0.708
O 0.528 -0.988 0.589
C 0.555 -2.307 1.131
N 1.318 -2.356 2.332
H -1.507 1.285 0.678
H -1.085 2.983 0.523
H -1.773 2.124 -0.858
H 0.925 1.494 0.425
H 1.009 3.577 -0.666
H 0.401 2.965 -2.036
H 1.415 0.283 -1.614
H -0.205 0.571 -2.237
H 0.267 -1.708 -1.321
H -2.240 -0.771 0.628
H -1.958 -2.514 -0.420
H 0.996 -2.980 0.390
H -0.464 -2.637 1.343
H 0.897 -1.774 3.043
H 2.255 -2.016 2.172

Transition state (Å), 49 kcal/mol above it:
C -1.042 2.226 -0.303
C 0.302 1.588 -0.625
N 1.163 2.436 -1.457
C 0.195 0.246 -1.346
C -0.492 -0.900 -0.627
P -2.299 -0.886 -0.190
O 0.109 -0.947 0.833
C 0.785 -2.212 1.175
N 1.163 -2.266 2.530
H -1.625 1.626 0.394
H -0.885 3.209 0.144
H -1.634 2.353 -1.210
H 0.845 1.420 0.307
H 1.318 3.322 -0.993
H 0.683 2.656 -2.322
H 1.214 -0.053 -1.602
H -0.339 0.387 -2.291
H -0.189 -1.845 -1.070
H -0.960 -0.935 1.173
H -2.384 -2.303 -0.218
H 1.652 -2.248 0.524
H 0.092 -3.017 0.939
H 0.373 -2.295 3.157
H 1.782 -1.515 2.794

Product (Å), at 9 kcal/mol:
C -0.698 2.027 -0.345
C 0.279 1.327 -1.281
N 0.988 2.239 -2.179
C -0.423 0.279 -2.149
C -0.997 -0.855 -1.362
P -2.613 -1.289 -1.426
O 0.615 -0.741 1.624
C 1.107 -1.969 2.159
N 1.129 -2.067 3.587
H -1.171 1.325 0.341
H -0.184 2.785 0.244
H -1.487 2.516 -0.921
H 1.033 0.816 -0.680
H 1.487 2.935 -1.640
H 0.318 2.748 -2.746
H 0.319 -0.112 -2.848
H -1.205 0.765 -2.742
H -0.292 -1.386 -0.732
H -0.327 -0.691 1.803
H -2.538 -2.382 -0.523
H 2.124 -2.040 1.786
H 0.529 -2.808 1.768
H 0.198 -2.082 3.978
H 1.633 -1.293 3.995

Changing bonds at start, saddle and product (Å; atoms numbered as listed): C5–O7 1.41, 1.58, 3.39; P6–H19 1.41, 1.91, 4.00; O7–H19 2.78, 1.12, 0.96